Calculated reactions (gas phase, no zero-point energy; relative to separate molecules)

# C1=CC2(CN2)N1.C1=CC2=C(C1)C2
  C1=C2C[C@]23C[C@@H]1[C@@H]1[C@H]3N[C@@]12CN2   barrier 13 ± 1 kcal/mol  ([4+2] cycloaddition)
  C1=C[C@]2(CN2[C@@H]2C=C3C[C@H]3C2)N1   barrier 30 ± 1 kcal/mol  (addition)


# C/C=C\N=S.OC1=C(F)N2CN12
  C[C@H]1C=NS[C@@]2(O)N3CN3[C@@]12F   barrier 12 ± 2 kcal/mol  ([4+2] cycloaddition)
  C[C@H]1C=NS[C@]2(F)N3CN3[C@]12O   barrier 14 ± 2 kcal/mol  ([4+2] cycloaddition)
  C[C@H](/C=N\S)[C@@H]1N2C(O)=C(F)N12   barrier 41 ± 2 kcal/mol  (addition)